Easiest reactions found, calculated (gas phase, electronic energies; relative to separate molecules; products apart, ions in contact; closed-shell steps only)

From NC1NN=CO1.NPSC1CN1
→ NPS[C@@H]1CN1[C@H]1NN[C@@H](N)O1: activation energy 48 ± 1 kcal/mol, reaction energy -9 ± 1 kcal/mol  (addition)

From CP(C)CCC(C)(C)C
→ CCP(C)CC(C)(C)C: activation energy 126 ± 2 kcal/mol, reaction energy 1 ± 1 kcal/mol

From O=C(O)CCCc1ccco1
→ O=C1CCC[C@@H]2OC=C[C@H]2O1: activation energy 61 ± 1 kcal/mol, reaction energy 16 ± 1 kcal/mol
→ OC1=CCC[C@@H]2OC=C[C@H]2O1: activation energy 67 ± 1 kcal/mol, reaction energy 39 ± 1 kcal/mol
→ O=C(O)[C@@H]1CC[C@]12C=CCO2: activation energy 73 ± 1 kcal/mol, reaction energy 22 ± 1 kcal/mol
→ OC(O)=CCCc1ccco1: activation energy 76 ± 1 kcal/mol, reaction energy 26 ± 1 kcal/mol  ([1,3] hydrogen shift)
→ CCCc1ccco1.O=C=O: activation energy 79 ± 1 kcal/mol, reaction energy -5 ± 1 kcal/mol  (loss of carbon dioxide)
→ O=C(O)C[C@@H]1C[C@@]12C=CCO2: activation energy 83 ± 1 kcal/mol, reaction energy 29 ± 1 kcal/mol
→ O.O=C=CCCc1ccco1: activation energy 83 ± 1 kcal/mol, reaction energy 39 ± 1 kcal/mol  (loss of water)
→ OC1(O)CCC=C2OC=CC21: activation energy 84 ± 1 kcal/mol, reaction energy 22 ± 1 kcal/mol
→ O=C(O)CCC=C=C/C=C\O: activation energy 86 ± 1 kcal/mol, reaction energy 35 ± 1 kcal/mol
→ O=C(O)CC/C=C1/C=CCO1: activation energy 91 ± 1 kcal/mol, reaction energy 14 ± 1 kcal/mol  ([1,5] hydrogen shift)

From C=COC(=C)N=C
→ C=C=NCCC=O: activation energy 37 ± 1 kcal/mol, reaction energy -11 ± 1 kcal/mol  ([3,3] sigmatropic shift)
→ C#C.C=NC(C)=O: activation energy 56 ± 1 kcal/mol, reaction energy 14 ± 1 kcal/mol  (loss of acetylene)
→ C=C=NC.C=C=O: activation energy 57 ± 1 kcal/mol, reaction energy 12 ± 1 kcal/mol  (loss of ketene)
→ C#CN=C.CC=O: activation energy 61 ± 1 kcal/mol, reaction energy 26 ± 1 kcal/mol  (loss of acetaldehyde)

From C=C(SC(C)O)C(=N)CC
→ CC=O.CCC(=N)C(C)=S: activation energy 36 ± 1 kcal/mol, reaction energy 13 ± 1 kcal/mol  (loss of acetaldehyde)
→ C=CO.CCC(=N)C(C)=S: activation energy 51 ± 1 kcal/mol, reaction energy 22 ± 1 kcal/mol
→ C=C(S)C(=N)CC.CC=O: activation energy 52 ± 1 kcal/mol, reaction energy 15 ± 1 kcal/mol  (loss of acetaldehyde)
→ C=C(S)C(=N)CC.C=CO: activation energy 65 ± 1 kcal/mol, reaction energy 24 ± 1 kcal/mol
→ CCC(=N)[C@@H]1CO[C@H](C)S1: activation energy 70 ± 1 kcal/mol, reaction energy -4 ± 1 kcal/mol
→ C=CS.CC=O.CCC#N: activation energy 82 ± 1 kcal/mol, reaction energy 25 ± 1 kcal/mol

From COCCc1ccc(F)cc1
→ C.O=CCc1ccc(F)cc1: activation energy 89 ± 2 kcal/mol, reaction energy -1 ± 1 kcal/mol  (loss of methane)
→ COCC=C1C=CC(F)C=C1: activation energy 104 ± 1 kcal/mol, reaction energy 29 ± 1 kcal/mol  ([1,5] hydrogen shift)

From C[C@@]1(CS)[C@H](O)[C@H]1F
→ C=C(C)C(F)C=O.S: activation energy 44 ± 1 kcal/mol, reaction energy 2 ± 1 kcal/mol  (loss of hydrogen sulfide)
→ C=C(CS)C(F)CO: activation energy 57 ± 1 kcal/mol, reaction energy -8 ± 1 kcal/mol
→ C/C(CS)=C(/O)CF: activation energy 71 ± 1 kcal/mol, reaction energy -13 ± 1 kcal/mol
→ C[C@H](CS)[C@H](F)C=O: activation energy 74 ± 1 kcal/mol, reaction energy -18 ± 1 kcal/mol
→ CC(C=O)(CF)CS: activation energy 75 ± 1 kcal/mol, reaction energy -18 ± 1 kcal/mol
→ CC1(CS)C=C1O.F: activation energy 84 ± 1 kcal/mol, reaction energy 32 ± 1 kcal/mol  (loss of hydrogen fluoride)

From C[C@@H]1C(=S)[C@H]1Br.ClC1=CCCO1
→ C[C@H]1[C@H](Br)[C@H]1S[C@]1(Cl)C=CCO1: activation energy 16 ± 1 kcal/mol, reaction energy -34 ± 1 kcal/mol  (addition)
→ C[C@H]1[C@H](Br)[C@]1(S)[C@@]1(Cl)C=CCO1: activation energy 22 ± 1 kcal/mol, reaction energy -36 ± 1 kcal/mol  (addition)
→ C[C@H]1[C@H](Br)[C@@]1(S)[C@]1(Cl)C=CCO1: activation energy 28 ± 1 kcal/mol, reaction energy -37 ± 1 kcal/mol  (addition)
→ CC1=C(S[C@@H]2CCO[C@H]2Cl)[C@H]1Br: activation energy 34 ± 1 kcal/mol, reaction energy -24 ± 1 kcal/mol  (addition)
→ C[C@H]1C(Br)=C1S[C@@H]1CCO[C@H]1Cl: activation energy 39 ± 2 kcal/mol, reaction energy -15 ± 1 kcal/mol  (addition)

From C=C=C1CNN([SiH3])C1
→ C=C=C1CN[SiH2]NC1: activation energy 58 ± 2 kcal/mol, reaction energy -48 ± 1 kcal/mol
→ C=C=C1C[NH2+]N([SiH2-])C1: activation energy 59 ± 1 kcal/mol, reaction energy 47 ± 1 kcal/mol  ([1,3] hydrogen shift)
→ C#CC(=C)CN(N)[SiH3]: activation energy 74 ± 1 kcal/mol, reaction energy 13 ± 1 kcal/mol
→ C=[C-]C1=CN[NH+]([SiH3])C1: activation energy 74 ± 1 kcal/mol, reaction energy 69 ± 1 kcal/mol  (hydrogen shift)

From NC(O)CO.S=C=C1SC1=S
→ NC(CO)OSC#CC(=S)S: activation energy 36 ± 1 kcal/mol, reaction energy -6 ± 1 kcal/mol
→ NC(CO)OS/C=C1\SC1=S: activation energy 48 ± 1 kcal/mol, reaction energy -11 ± 1 kcal/mol  (addition)

From CC(=O)NCCO[N+](=O)[O-]
→ CC(=O)NCC=O.O=NO: activation energy 45 ± 1 kcal/mol, reaction energy -18 ± 1 kcal/mol
→ C=CNC(C)=O.O=[N+]([O-])O: activation energy 51 ± 1 kcal/mol, reaction energy 14 ± 1 kcal/mol
→ C=O.C=[NH+]C(C)=O.O=N[O-]: activation energy 54 ± 2 kcal/mol, reaction energy 47 ± 2 kcal/mol
→ CC1(O[N+](=O)[O-])NCCO1: activation energy 54 ± 1 kcal/mol, reaction energy 13 ± 1 kcal/mol
→ CC(=O)[NH+]([O-])CCON=O: activation energy 82 ± 1 kcal/mol, reaction energy 40 ± 1 kcal/mol  ([1,5] shift of a group)

From C=CCCCC1CCC1
→ C=CC.C=CC1CCC1: activation energy 60 ± 1 kcal/mol, reaction energy 23 ± 1 kcal/mol  (loss of propene)
→ C=CCCCC(=C)CC: activation energy 81 ± 2 kcal/mol, reaction energy -6 ± 1 kcal/mol
→ CC1CCCC12CCC2: activation energy 91 ± 1 kcal/mol, reaction energy -18 ± 1 kcal/mol